Computed reactions, easiest found (electronic energies, gas phase; products apart; closed-shell steps only; from a machine-learned potential)

Start: BO/C=C(/CCN)SN
  BOCC(=C)SN.C=N   Ea = 55.9 ± 0.6 kcal/mol; energy change 25.4 ± 0.6 kcal/mol
  C=C1CO[BH2-][NH2+]S1.C=N   Ea = 56.7 ± 0.6 kcal/mol; energy change 19.7 ± 0.6 kcal/mol
  BO/C=C(/C)SN.C=N   Ea = 103.6 ± 0.6 kcal/mol; energy change 22.3 ± 0.6 kcal/mol

* * *

Start: OCC(O)=[OH+]
  O=C([OH2+])CO   Ea = 55.0 ± 0.2 kcal/mol; energy change 21.9 ± 0.2 kcal/mol  ([1,3] hydrogen shift)

* * *

Start: CO[C@H](N)[C@@H](F)CCCl
  CO.N=CC(F)CCCl   Ea = 59.8 ± 0.6 kcal/mol; energy change 18.8 ± 0.6 kcal/mol  (loss of methanol)
  COC=N.FCCCCl   Ea = 109.6 ± 0.6 kcal/mol; energy change 12.7 ± 0.6 kcal/mol